[4+2] cycloaddition, calculated reaction energy and barrier (gas phase, electronic energies; relative to separate molecules)

(reaction energy, barrier; kcal/mol)
FC1=CN=CC1.O=C(F)C#CO>>OC1=C=C(F)O[C@@]2(F)CC=N[C@@H]12  -15.1 ± 0.8  23.5 ± 0.9
C=CC=C=C=N.NC1=CON1CCl>>N=C=C1C=CC[C@@]2(N)[C@@H]1ON2CCl  -65.2 ± 0.9  15.8 ± 0.9
C=C/N=C1/CN1.CCCC=C=O>>CCC[C@@H]1C(=O)CC=N[C@@]12CN2  -59.3 ± 0.8  29.4 ± 0.8
C#CC1NN1C.C=C1C=CBO1>>CN1NC1C1=C[BH-]2C=CC(=[O+]2)C1  -1.8 ± 0.8  31.0 ± 0.8
N=C=C(S)C=O.O=C1C=CCO1>>N=C1C(S)=CO[C@@H]2C(=O)OC[C@H]12  -31.8 ± 0.8  28.4 ± 0.8
C=C(C)/C=N/Cl.CC(Cl)c1nc(=O)oo1>>CC1=CN(Cl)[C@@]2(N=C([C@@H](C)Cl)OO2)OC1  3.5 ± 1.1  34.1 ± 1.1
C=C(C)/C=N/Cl.CC(Cl)c1nc(=O)oo1>>CC1=CN(Cl)[C@@]2([C@@H](C)Cl)OOC(=O)N2C1  -16.7 ± 1.1  33.4 ± 1.1
C1=NOOCO1.O=C(F)C1=CON1>>FC1=C2NO[C@@H]2N2OOCO[C@H]2O1  10.4 ± 1.0  31.4 ± 1.1
C=CC(S)SC.N=C1SCC1=O>>CS[C@@H](S)[C@H]1CNC2=C(CS2)O1  -5.5 ± 0.9  38.5 ± 2.2
C=CN=C=CC.Cc1[nH]cnc1Br>>CC=C=N[C@@H]1C[C@@]2(C)N[C@@H]1N=C2Br  -9.7 ± 0.9  26.5 ± 0.9
C=CC1CSP1.S=C1C=NPC1>>C1=C2CPN1[C@@H]([C@@H]1CSP1)CS2  14.2 ± 0.9  30.6 ± 0.8